Calculated reactions, lowest barriers found (gas phase, electronic energies; reactants and products apart; closed-shell steps only; from a machine-learned potential)

C[C@H]1[C@@H](N)OP1C

| product | barrier (kcal/mol) | reaction energy (kcal/mol) | kind |
|---|---|---|---|
| CC(C=[NH2+])P(C)[O-] | 23.1 ± 0.5 | 5.1 ± 0.5 | ring opening |
| C/C=P/C.NC=O | 50.0 ± 0.5 | 17.2 ± 0.5 | retro-[2+2] cycloaddition |
| C=P[C@@H](C)[C@@H](N)O | 59.4 ± 0.5 | 20.1 ± 0.5 |  |
| C/C=C/OP(C)N | 88.7 ± 0.7 | -8.3 ± 0.5 |  |

CCC1(CF)CS1

| product | barrier (kcal/mol) | reaction energy (kcal/mol) | kind |
|---|---|---|---|
| CC/C(=C/S)CF | 55.8 ± 2.1 | 5.2 ± 0.5 |  |
| CC/C(=C\S)CF | 57.8 ± 2.1 | 4.3 ± 0.5 |  |
| CC/C(=C\F)CS | 60.6 ± 0.5 | 5.0 ± 0.5 |  |
| C/C=C(/CF)CS | 61.1 ± 0.5 | 4.7 ± 0.5 |  |
| CCCC(=S)CF | 70.9 ± 2.1 | 3.1 ± 0.5 |  |

CC1=CCC([SiH3])=N1

| product | barrier (kcal/mol) | reaction energy (kcal/mol) | kind |
|---|---|---|---|
| CC1=NC([SiH3])C=C1 | 24.9 ± 0.5 | -5.9 ± 0.5 | [1,5] hydrogen shift |
| CC1=NC([SiH3])=CC1 | 28.6 ± 0.5 | -2.1 ± 0.5 | [1,5] hydrogen shift |
| CC1=CCC(=[SiH2])N1 | 55.0 ± 0.6 | 23.4 ± 0.5 | [1,3] hydrogen shift |

CSC1=C(C=O)NOCC1

| product | barrier (kcal/mol) | reaction energy (kcal/mol) | kind |
|---|---|---|---|
| C=C(SC)C(=N)C=O.C=O | 27.3 ± 0.7 | 0.7 ± 0.7 | retro-[4+2] cycloaddition |
| C/[S+]=C1\CCO[N-]\C1=C/O | 38.1 ± 2.1 | 35.7 ± 2.1 | [1,4] hydrogen shift |

FC1(Cl)C=CC1.Fn1osoc(=S)o1

| product | barrier (kcal/mol) | reaction energy (kcal/mol) | kind |
|---|---|---|---|
| FN1OSO[C@](S)([C@@H]2C=C[C@]2(F)Cl)O1 | 33.8 ± 1.0 | -18.3 ± 1.0 | addition |

O=C=CCCF.[O-]/C=C1\OC=[S+]1

| product | barrier (kcal/mol) | reaction energy (kcal/mol) | kind |
|---|---|---|---|
| O=C[C@]12O[C@H](O/C1=C\CCF)S2 | 3.9 ± 0.8 | -36.4 ± 0.9 | cycloaddition |
| O=C1OC=C2O[C@H](S2)[C@H]1CCF | 22.9 ± 0.8 | -34.6 ± 0.9 | [5+2] cycloaddition |